Addition, calculated (gas phase, electronic energies; relative to separate molecules; from a machine-learned potential, ±0.8 kcal/mol)

barrier in kcal/mol
C#CN(N)CF.O=C1C=NC1 → NN(/C=C/C1N=CC1=O)CF: 29.2
CC1=NCCO1.CP(S)CC=S → CP(S)C[C@H](S)[C@@]1(C)N=CCO1: 30.9
ClC1CC=CC1.N/C=C/CBr → N=C[C@H](CBr)[C@@H]1CC[C@H](Cl)C1: 30.4
BC=C=O.O=C=C(O)Cl → B/C=C(\O)C(=O)C(=O)Cl: 19.8
C=C(N)CF.OP1COCO1 → CC(N)(CF)OP1COCO1: 23.5
C#C[C@@H]1[C@@H]2C[C@H]12.CC1C=CC=N1 → C=C([C@H]1[C@H]2C[C@H]21)[C@H]1C=CC(C)=N1: 27.7